Computed reactions, easiest found (electronic energies, gas phase; reactants and products apart; closed-shell steps only; ±0.6 kcal/mol)

**N=NC1(Br)CS1.OC(O)=CF**
  NN([C@H](F)C(=O)O)[C@]1(Br)CS1   barrier 16 kcal/mol; energy change -49 kcal/mol

* * *

**CO/C=C(/Cl)C(S)ON**
  CO/C=C(/Cl)C=S.NO   barrier 41 kcal/mol; energy change 11 kcal/mol
  COC/C(Cl)=C/S.N=O   barrier 47 kcal/mol; energy change 24 kcal/mol
  COC/C(Cl)=C\S.N=O   barrier 50 kcal/mol; energy change 26 kcal/mol

* * *

**C[C@H]1[C@H](C(=O)Cl)C=C[C@H]1O**
  C[C@H]1C(=C=O)C=C[C@H]1O.Cl   barrier 46 kcal/mol; energy change 26 kcal/mol
  CC1C=CC=C1C(=O)Cl.O   barrier 56 kcal/mol; energy change 4 kcal/mol
  C[C@@H]1[C@@H]2O[C@@H]2C[C@H]1C(=O)Cl   barrier 71 kcal/mol; energy change 7 kcal/mol
  C=C[C@@H](C(=O)Cl)[C@H](C)C=O   barrier 88 kcal/mol; energy change 10 kcal/mol

* * *

**C/C(CF)=N/CCCO**
  CC1(CF)NCCCO1   barrier 51 kcal/mol; energy change -9 kcal/mol
  C=C(CF)NCCCO   barrier 70 kcal/mol; energy change 4 kcal/mol
  C=CC/N=C(/C)CF.O   barrier 74 kcal/mol; energy change 15 kcal/mol
  C=C(C)/N=C/CCO.F   barrier 75 kcal/mol; energy change 10 kcal/mol
  C=N/C(C)=C\F.CCO   barrier 85 kcal/mol; energy change 27 kcal/mol
  C=O.CC/N=C(/C)CF   barrier 95 kcal/mol; energy change 21 kcal/mol